Isomers by computed energy, kcal/mol (gas phase, electronic energies; best shapes found; ±0.5 kcal/mol)

isomer,energy
OC1CCC(S)=N1,0.0
OC1(S)CCC=N1,3.3
CC/C=N\C(O)=S,6.0
OC1([S-])CCC=[NH+]1,19.5

---

isomer,energy
C/N=C1\CNC(C)O[SiH2]1,0.0
C/N=C\CN([SiH3])C(C)=O,7.4
C/N=C(/[SiH3])CNC(C)=O,19.5
C=N[C@@]1([SiH3])CN[C@H](C)O1,34.4
C=C([SiH3])N(C)OC(C)=N,64.6

---

isomer,energy
N=CC1CCSC1,0.0
N/C=C1\CCSC1,0.9
C=C(C=N)CCS,14.2
C=C(CN)CC=S,21.9
C=C1C[S+]([CH2-])C1N,65.0

---

isomer,energy
CNC(=S)CS(C)(=O)=O,0.0
C/N=C(/S)CS(C)(=O)=O,17.7
C/N=C(/S)C=S(C)(=O)O,59.7
C=S(=O)(O)C/C(S)=N\C,64.9
C=S(C)(=O)O/C(S)=N\C,68.2

---

isomer,energy
CC[C@@H]1CC[C@H](C=O)C1,0.0
C1C[C@@H]2CC[C@H](CO1)C2,4.4
CCC1CC=COCC1,16.2
C=CC(CC)CCC=O,18.1
C=CCOCC/C=C\C,38.3
C=C(CC)C/C=C\[OH+][CH2-],118.7

---

isomer,energy
C=C1CC/C(=N/C)C1,0.0
C=C=C/C(CC)=N\C,26.1
C#CC/C(CC)=N\C,30.5
C=NC1(CC)CC1=C,36.4
CC/C(=N/C)C1C=C1,49.9